Calculated reactions and barriers (gas phase, electronic energies; reactants and products apart; machine-learned potential)

C#[C:1]C1CO1.[NH3:2] → [CH-]=[C:1](C1CO1)[NH3+:2] (addition): formed C1–N2; energy change 1.33 ± 0.02 eV, activation energy 1.48 ± 0.02 eV

C#CC1[CH2:1][O:2]1.[NH3:3] → C#CC([CH2:1][NH2:3])[OH:2] (two become one): broken C1–O2, N3–H4; formed C1–N3, O2–H4; energy change -1.26 ± 0.02 eV, activation energy 2.23 ± 0.02 eV


C[C:1](CC1CO1)=[O:2].[NH3:3] → C[C@@:1](C[C@H]1CO1)([OH:2])[NH2:3] (addition): broken N3–H4; formed C1–N3, O2–H4; energy change -0.43 ± 0.02 eV, activation energy 1.46 ± 0.02 eV

CC(=O)CC1[CH2:1][O:2]1.[NH3:3] → CC(=O)CC([CH2:1][NH2:3])[OH:2] (two become one): broken C1–O2, N3–H4; formed C1–N3, O2–H4; energy change -1.32 ± 0.02 eV, activation energy 2.13 ± 0.02 eV

CC(=O)C[CH:2]1C[O:1]1.[NH3:3] → CC(=O)C[CH:2](C[OH:1])[NH2:3] (two become one): broken O1–C2, N3–H4; formed O1–H4, C2–N3; energy change -1.31 ± 0.02 eV, activation energy 2.25 ± 0.02 eV

C[C:2](=O)[CH2:1]C1CO1.[NH3:3] → C1OC1[CH3:1].C[C:2](=O)[NH2:3] (exchange): broken C1–C2, N3–H4; formed C1–H4, C2–N3; energy change -0.44 ± 0.02 eV, activation energy 2.99 ± 0.02 eV

O=[C:1](CC1CO1)[CH3:2].[NH3:3] → O=[C:1](CC1CO1)[NH2:3].[CH4:2] (exchange): broken C1–C2, N3–H4; formed C1–N3, C2–H4; energy change -0.59 ± 0.02 eV, activation energy 3.10 ± 0.02 eV


COCC1[CH2:1][O:2]1.[NH3:3] → COCC([CH2:1][NH2:3])[OH:2] (two become one): broken C1–O2, N3–H4; formed C1–N3, O2–H4; energy change -1.30 ± 0.02 eV, activation energy 2.24 ± 0.02 eV


Nc1c[cH:4]cc[cH:3]1.c1c[cH:1][c:2](C2CO2)o1 → NC1=C[C@@H:4]2C=C[C@H:3]1[C@@H:1]1C=CO[C@@:2]12[C@H]1CO1 ([4+2] cycloaddition): formed C1–C3, C2–C4; energy change 0.61 ± 0.05 eV, activation energy 1.84 ± 0.05 eV

Nc1c[cH:4]cc[cH:3]1.c1c(C2CO2)o[cH:2][cH:1]1 → NC1=C[C@@H:4]2C=C[C@H:3]1[C@H:1]1C=C([C@H]3CO3)O[C@H:2]12 ([4+2] cycloaddition): formed C1–C3, C2–C4; energy change 0.58 ± 0.05 eV, activation energy 1.85 ± 0.05 eV

N[c:3]1cc[cH:4]cc1.c1c(C2CO2)o[cH:2][cH:1]1 → N[C@:3]12C=C[C@H:4](C=C1)[C@H:1]1C=C([C@@H]3CO3)O[C@H:2]12 ([4+2] cycloaddition): formed C1–C4, C2–C3; energy change 0.74 ± 0.05 eV, activation energy 1.89 ± 0.05 eV

Nc1c[cH:2]cc[cH:3]1.c1coc([CH:1]2CO2)c1 → NC1=C[CH2:2]C=C[C@H:3]1[C@@:1]1(c2ccco2)CO1 (addition): broken C1–H4; formed C1–C3, H4–C2; energy change 0.29 ± 0.05 eV, activation energy 3.24 ± 0.05 eV